Computed barriers for different R in [R]CC(=O)Cl with nitrone (gas phase, no zero-point energy; relative to separate molecules; lowest routes found; ±0.8 kcal/mol)

R = isopropenyl: C=C(C)CC(=O)Cl.C=[N+](C)[O-] → C=C(C)CC(=O)ON(C)CCl

R,barrier / kcal/mol,reaction energy / kcal/mol
methyl,9.9,-24.9
carboxy,9.2,-23.2
cyanomethyl,9.9,-22.9
fluoromethyl,9.0,-25.5
propynyl,9.8,-25.0
difluoromethyl,11.7,-26.8
isopropenyl,9.5,-24.4